Isomers, calculated energies in kcal/mol (gas phase, electronic energies; best shapes found)

FC1CSCSC1  0
FCC1CSCS1  2 ± 1
FC/C=C\SCS  23 ± 1
C=C(CF)SCS  24 ± 1
C=[S+]C(CF)C[S-]  68 ± 2

C/C(C#N)=C(\CN)NCCO  0
C[C@H](C#N)[C@]1(NCCO)CN1  17 ± 1
CC(=C=N)/C(CN)=N/CCO  23 ± 1

CCN1CN=C1CCl  0
CCN1CN/C1=C/Cl  7 ± 1
CCN1C=[NH+][C-]1CCl  33 ± 1
C=[NH+]/C(=C/Cl)[N-]CC  33 ± 1
C=[N+](CC)/C([NH-])=C\Cl  33 ± 1

COC(C)(C)/C(=C/O)CN  0
COC(C)(C)C(C=N)CO  4 ± 1
C/N=C(/CO)C(C)(C)OC  7 ± 1
C/N=C(\CO)C(C)(C)OC  9 ± 1
COC(C)(C)C1(CO)CN1  15 ± 1
CO[C@]1(C)C[C@@]1(CN)CO  16 ± 1

c1coc(C2CSCS2)c1  0
SCS/C=C/c1ccco1  15 ± 1
C=C(SCS)c1ccco1  15 ± 1
C1=C[C@]2(OC1)[C@H]1SC[C@@H]2S1  21 ± 1
S=CSC/C=C1/CC=CO1  23 ± 1
C=C=CC(=O)C1CSCS1  25 ± 1
C1=C[C@]2(OC1)[C@H]1SCS[C@H]12  29 ± 1
[S-]CSC/C=C1/C=CC=[O+]1  56 ± 2

c1cc(C2CSCS2)ccn1  0
C=C(SCS)c1ccncc1  16 ± 1
CSC(C=S)c1ccncc1  16 ± 1
[CH2-][S+]1CC(c2ccncc2)S1  43 ± 1
C1=CC(C2C[S+]=CS2)=CC[N-]1  66 ± 2
C1=CC(C2C=[S+]CS2)=CC[N-]1  71 ± 2